Computed reactions, easiest found (gas phase, no zero-point energy; products apart; closed-shell steps only; machine-learned potential, ±4 kJ/mol)

reactant: N#CC(O)(Cc1ccc(Cl)cc1)C(=O)O
product: N#CC(=O)Cc1ccc(Cl)cc1.O.[C-]#[O+]
reaction energy: +115 kJ/mol
barrier: 245 kJ/mol

reactant: N#CC(O)(Cc1ccc(Cl)cc1)C(=O)O
product: C=C1C=CC(Cl)=CC1.N#CC(=O)C(=O)O
reaction energy: +237 kJ/mol
barrier: 252 kJ/mol

reactant: N#CC(O)(Cc1ccc(Cl)cc1)C(=O)O
product: O=C(O)C(=O)Cc1ccc(Cl)cc1.[C-]#[NH+]
reaction energy: +130 kJ/mol
barrier: 287 kJ/mol

reactant: N#CC(O)(Cc1ccc(Cl)cc1)C(=O)O
product: N#CC(O)Cc1ccc(Cl)cc1.O=C=O
reaction energy: -26 kJ/mol
barrier: 341 kJ/mol

reactant: N#CC(O)(Cc1ccc(Cl)cc1)C(=O)O
product: N#C[C@@]1(C(=O)O)CC2=CC=C(Cl)C[C@H]2O1
reaction energy: +115 kJ/mol
barrier: 350 kJ/mol

reactant: N#C[C@@](O)(Cc1ccccc1)[C@H]1CO1
product: O=C(Cc1ccccc1)C1CO1.[C-]#[NH+]
reaction energy: +123 kJ/mol
barrier: 259 kJ/mol

reactant: N#C[C@@](O)(Cc1ccccc1)[C@H]1CO1
product: C=C1C=CC=C[C@H]1N=C=C(O)[C@H]1CO1
reaction energy: +273 kJ/mol
barrier: 307 kJ/mol

reactant: N#C[C@@](O)(Cc1ccccc1)[C@H]1CO1
product: N#C[C@]1([C@H]2CO2)C[C@H]2C=CC=C[C@@H]2O1
reaction energy: +126 kJ/mol
barrier: 351 kJ/mol

reactant: N#C[C@@](O)(Cc1ccccc1)[C@H]1CO1
product: Cc1ccccc1.N#CC(=O)C1CO1
reaction energy: +85 kJ/mol
barrier: 399 kJ/mol

reactant: CC(=O)CC(O)(C#N)C(F)(F)F
product: C=C(C)O.N#CC(=O)C(F)(F)F
reaction energy: +156 kJ/mol
barrier: 171 kJ/mol

reactant: CC(=O)CC(O)(C#N)C(F)(F)F
product: CC(=O)/C=C(\C#N)C(F)(F)F.O
reaction energy: +63 kJ/mol
barrier: 303 kJ/mol

reactant: CC(=O)CC(O)(C#N)C(F)(F)F
product: N=C1CC(=O)CC1(O)C(F)(F)F
reaction energy: -19 kJ/mol
barrier: 400 kJ/mol

reactant: CC(=O)CC(O)(C#N)C(F)(F)F
product: CC(=O)CC(O)(F)C(F)(F)C#N
reaction energy: +31 kJ/mol
barrier: 422 kJ/mol